Calculated barriers (electronic energies, gas phase; from a machine-learned potential)

Reactant: C/N=C(\CN)C1(OC=O)CC1
Product: C/N=C(\CNC=O)C1(O)CC1
Barrier: 43.2 ± 0.8 kcal/mol

Reactant: C/N=C(\CN)C1(OC=O)CC1
Product: C=N[C-](C[NH3+])C1(OC=O)CC1
Barrier: 49.2 ± 0.8 kcal/mol

Reactant: C/N=C(\CN)C1(OC=O)CC1
Product: C/N=C(\CN)C1=CC1.O=CO
Barrier: 63.7 ± 0.8 kcal/mol

Reactant: C/N=C(\CN)C1(OC=O)CC1
Product: C/N=C(\CN)C(=O)CCC=O
Barrier: 64.2 ± 0.8 kcal/mol

Reactant: C/N=C(\CN)C1(OC=O)CC1
Product: C/C=C(OC=O)\C(CN)=N\C
Barrier: 65.0 ± 0.8 kcal/mol

Reactant: C/N=C(\CN)C1(OC=O)CC1
Product: C/N=C(\CN)C1(O)CC1.[C-]#[O+]
Barrier: 71.4 ± 0.8 kcal/mol

* * *

Reactant: C[C@H]1NS[C@@]2(NC[C@H]2Cl)S1
Product: C[C@H](S)NSC1=NC[C@H]1Cl
Barrier: 43.2 ± 0.7 kcal/mol

Reactant: C[C@H]1NS[C@@]2(NC[C@H]2Cl)S1
Product: C=CCl.CC1NSC(=N)S1
Barrier: 56.4 ± 2.1 kcal/mol

Reactant: C[C@H]1NS[C@@]2(NC[C@H]2Cl)S1
Product: C=N[C@]1(CCl)SN[C@H](C)S1
Barrier: 64.0 ± 0.7 kcal/mol